[R]CC(O)=CC(F)(F)F ([1,3] hydrogen shift): calculated barriers against R (gas phase, electronic energies; closed-shell steps only; lowest routes found; ±0.8 kcal/mol)

R = cyclopropyl: O/C(=C\C(F)(F)F)CC1CC1 → O=C(CC1CC1)CC(F)(F)F

barrier, kcal/mol
CS(=O)C/C(O)=C/C(F)(F)F → CS(=O)CC(=O)CC(F)(F)F: 36.7
C/C(O)=C/C(F)(F)F → CC(=O)CC(F)(F)F: 59.1
O/C(=C\C(F)(F)F)CC1CC1 → O=C(CC1CC1)CC(F)(F)F: 59.8
O/C(=C\C(F)(F)F)CC(F)(F)F → O=C(CC(F)(F)F)CC(F)(F)F: 61.5
O/C(=C\C(F)(F)F)COC(F)(F)F → O=C(COC(F)(F)F)CC(F)(F)F: 62.8